Easiest reactions found, calculated (electronic energies, gas phase; products apart)

reactant: C[C@]12C=C(OC#N)[C@@H](Cl)P1C2
product: CC1=CC(OC#N)=C(Cl)PC1
reaction energy: -1.2 ± 0.8 kcal/mol
barrier: 46.1 ± 0.8 kcal/mol

reactant: C[C@]12C=C(OC#N)[C@@H](Cl)P1C2
product: CC1=CC(OC#N)C(Cl)=PC1
reaction energy: -2.6 ± 0.8 kcal/mol
barrier: 61.9 ± 0.8 kcal/mol

reactant: C[C@]12C=C(OC#N)[C@@H](Cl)P1C2
product: CC1=C[C@H](OC#N)[C@@H](Cl)P=C1
reaction energy: -1.8 ± 0.8 kcal/mol
barrier: 62.1 ± 0.8 kcal/mol

reactant: C[C@]12C=C(OC#N)[C@@H](Cl)P1C2
product: CC12C=C=C(Cl)P1C2.N=C=O
reaction energy: +44.3 ± 2.1 kcal/mol
barrier: 70.9 ± 0.8 kcal/mol